Loss of ammonia, calculated (electronic energies, gas phase; products apart; closed-shell steps only)

(barrier, reaction energy; kJ/mol)
N#CC(N)(O)CC1CC1 | N.N#CC(=O)CC1CC1 | 170 ± 3 | 46 ± 3
N#CC(N)C[SiH3] | N.N#C/C=C\[SiH3] | 279 ± 2 | 64 ± 2
N#CC(N)CCCl | N.N#C/C=C\CCl | 288 ± 2 | 65 ± 2
CCC(C)(N)C1=CSC1 | C=C(CC)C1=CSC1.N | 305 ± 3 | 53 ± 3
C#CC(N)CF | C#C/C=C\F.N | 309 ± 2 | 55 ± 2
COCC(N)(C#N)c1ccco1 | CO/C=C(\C#N)c1ccco1.N | 311 ± 4 | 29 ± 4
N#CCC(N)(C#N)CCC(=O)O | N.N#CC/C(C#N)=C/CC(=O)O | 312 ± 4 | 68 ± 4
CC(N)(C#N)CC#N | C=C(C#N)CC#N.N | 324 ± 2 | 71 ± 2
CC(N)(C#N)OC(F)(F)F | C=C(C#N)OC(F)(F)F.N | 324 ± 3 | 94 ± 3
N#CC(N)CC(N)=O | N.N#CC(N)C=C=O | 345 ± 2 | 173 ± 2